Computed reactant, transition state and product (gas phase, no zero-point energy; from a machine-learned potential, ±0.6 kcal/mol)

CC1=C(C#CF)NN1C → C/N=C(\C)C(=N)C#CF (ring opening)

Start (Å)
C 0.068 1.666 0.854
C 0.198 0.300 0.309
C 0.710 -0.336 -0.766
C 1.574 -0.076 -1.847
C 2.303 0.118 -2.782
F 3.077 0.342 -3.775
N 0.075 -1.585 -0.409
N -0.339 -0.909 0.844
C -1.782 -0.956 1.030
H 0.668 2.356 0.265
H -0.968 2.007 0.830
H 0.411 1.703 1.888
H 0.745 -2.310 -0.163
H -2.319 -0.647 0.129
H -2.035 -0.291 1.854
H -2.074 -1.967 1.298

Saddle point (Å), 24.5 kcal/mol above the start
C -0.143 1.578 0.548
C 0.100 0.153 0.207
C 0.651 -0.469 -0.887
C 1.684 -0.099 -1.781
C 2.542 0.203 -2.567
F 3.462 0.528 -3.392
N 0.023 -1.706 -0.843
N -0.357 -0.940 0.908
C -1.688 -0.828 1.488
H 0.508 2.207 -0.054
H -1.174 1.864 0.335
H 0.053 1.780 1.601
H 0.702 -2.469 -0.984
H -2.435 -0.471 0.778
H -1.628 -0.121 2.320
H -1.985 -1.795 1.884

Product (Å), -28.6 kcal/mol from the start
C -0.605 1.179 -0.179
C -0.245 -0.267 0.046
C 0.622 -0.927 -0.983
C 1.831 -0.222 -1.343
C 2.831 0.378 -1.631
F 3.899 0.996 -1.950
N 0.265 -2.039 -1.497
N -0.609 -0.985 1.030
C -1.466 -0.364 2.028
H -0.067 1.594 -1.027
H -1.674 1.267 -0.374
H -0.381 1.777 0.704
H 0.966 -2.353 -2.167
H -2.305 0.174 1.583
H -0.894 0.344 2.634
H -1.853 -1.135 2.686

Changing bonds at start, saddle and product (Å; atoms numbered as listed): N7-N8 1.48, 1.95, 2.87


C/C(=N\O[C@H](N)P)[C@H](O)F → C/C(C=O)=N\OC(N)P.F (loss of hydrogen fluoride)

Start (Å)
C 1.922 0.811 -0.392
C 0.697 0.250 -1.029
N -0.424 0.050 -0.448
O -0.373 0.432 0.883
C -1.640 0.117 1.502
N -1.684 0.850 2.723
P -1.872 -1.705 1.828
C 0.707 -0.120 -2.478
O 1.755 -0.988 -2.702
F 0.906 1.031 -3.230
H 2.186 0.220 0.483
H 1.728 1.826 -0.048
H 2.748 0.813 -1.096
H -2.408 0.434 0.796
H -2.306 1.640 2.705
H -1.841 0.294 3.546
H -0.724 -1.811 2.648
H -1.209 -2.167 0.672
H -0.256 -0.527 -2.783
H 1.692 -1.323 -3.600

Saddle point (Å), 42.1 kcal/mol above the start
C 2.028 0.481 -0.339
C 0.781 -0.037 -0.963
N -0.379 -0.103 -0.403
O -0.348 0.365 0.873
C -1.674 0.223 1.472
N -1.696 1.079 2.601
P -2.068 -1.533 1.949
C 0.748 -0.546 -2.330
O 1.830 -0.925 -2.925
F 0.824 0.924 -3.503
H 2.234 -0.057 0.585
H 1.898 1.531 -0.081
H 2.859 0.368 -1.027
H -2.377 0.541 0.702
H -2.292 1.883 2.512
H -1.816 0.625 3.491
H -0.954 -1.657 2.812
H -1.419 -2.154 0.861
H -0.228 -0.858 -2.694
H 1.652 -0.025 -3.609

Product (Å), -2.4 kcal/mol from the start
C 2.019 0.678 -0.041
C 0.786 0.283 -0.771
N -0.380 0.109 -0.249
O -0.375 0.353 1.090
C -1.697 0.062 1.642
N -1.772 0.740 2.884
P -1.995 -1.766 1.850
C 0.781 0.039 -2.218
O 1.779 0.146 -2.909
F 1.125 -0.412 -5.384
H 2.226 -0.038 0.753
H 1.879 1.649 0.432
H 2.857 0.721 -0.730
H -2.408 0.447 0.912
H -2.387 1.533 2.894
H -1.910 0.158 3.692
H -0.850 -1.964 2.657
H -1.349 -2.169 0.663
H -0.188 -0.249 -2.647
H 1.462 -0.196 -4.538

Bond lengths, start to saddle to product (Å; atoms in order): C8-F10 1.39, 1.88, 3.22; O9-H20 0.96, 1.14, 1.69; F10-H20 2.51, 1.26, 0.94


C=NN(C)C(=N)NC → C=N[NH+](C)C(=N)[N-]C ([1,3] hydrogen shift)

Start (Å)
C 1.899 0.947 -1.007
N 2.013 -0.129 -0.328
N 0.905 -0.726 0.257
C 1.295 -1.362 1.509
C -0.333 -0.029 0.299
N -0.761 0.454 1.399
N -0.936 0.021 -0.932
C -2.262 0.571 -1.076
H 0.970 1.480 -1.178
H 2.816 1.327 -1.436
H 2.176 -1.961 1.301
H 0.482 -1.996 1.851
H 1.520 -0.629 2.284
H -1.696 0.837 1.296
H -0.656 -0.710 -1.561
H -2.549 0.524 -2.123
H -3.008 0.034 -0.483
H -2.268 1.617 -0.772

Saddle point (Å), 41.7 kcal/mol above the start
C 2.010 1.288 -0.518
N 2.081 0.045 -0.259
N 0.851 -0.602 0.041
C 1.072 -1.594 1.093
C -0.389 0.215 0.241
N -0.518 0.979 1.259
N -1.035 -0.193 -0.851
C -2.371 0.272 -1.136
H 1.097 1.871 -0.465
H 2.941 1.766 -0.789
H 1.922 -2.206 0.815
H 0.174 -2.199 1.180
H 1.261 -1.081 2.034
H -1.423 1.442 1.245
H 0.123 -0.909 -0.942
H -2.760 -0.258 -2.001
H -3.043 0.092 -0.292
H -2.385 1.343 -1.356

Product (Å), 28.2 kcal/mol from the start
C 1.924 1.218 -0.545
N 2.062 -0.034 -0.389
N 0.829 -0.742 -0.043
C 1.099 -1.535 1.173
C -0.465 0.050 0.043
N -0.524 0.765 1.129
N -1.142 -0.219 -1.034
C -2.411 0.477 -1.104
H 0.989 1.749 -0.406
H 2.828 1.749 -0.810
H 2.030 -2.072 1.030
H 0.264 -2.213 1.318
H 1.156 -0.836 2.000
H -1.406 1.264 1.160
H 0.645 -1.350 -0.843
H -2.925 0.201 -2.020
H -3.064 0.230 -0.259
H -2.280 1.567 -1.102

Bond lengths, start to saddle to product (Å; atoms in order): N7-H15 1.00, 1.37, 2.12; N3-H15 2.40, 1.26, 1.02